[1,3] hydrogen shift: 10 computed examples (electronic energies, gas phase; closed-shell steps only)

barrier in kJ/mol
- O=C(OCCBr)C1CC1 → OC(OCCBr)=C1CC1: 338 ± 3
- CC(CCO)C(=O)PN → CC(CCO)/C(O)=P\N: 220 ± 3
- C=C(C)NC(C)=S → CC(=S)N=C(C)C: 276 ± 2
- CC(=O)C1OCNC(=O)S1 → CC(=O)C1OCN=C(O)S1: 186 ± 3
- C=CCCCCF → C/C=C/CCCF: 346 ± 2
- OC1=CN2CCC(=C1)C2 → O=C1C=C2CCN(C1)C2: 238 ± 3
- CC(C)C(N)=C=S → CC(C)C(=N)C=S: 215 ± 9
- CCC(=O)C1CC1=O → CC/C(O)=C1\CC1=O: 261 ± 1
- N/C(O)=C(\Cl)CO → [NH3+]/C([O-])=C(\Cl)CO: 177 ± 2
- NC(=S)N=O → N=C(S)N=O: 191 ± 9